Calculated reactions, lowest barriers found (gas phase, electronic energies; relative to separate molecules; ±0.7 kcal/mol)

C#CCOC.[CH2-][S+](C)C

| product | barrier (kcal/mol) | reaction energy (kcal/mol) | kind |
|---|---|---|---|
| COC/[C-]=C\C[S+](C)C | 20.1 | -4.8 | addition |